Calculated relative energies of isomers, eV (electronic energies, gas phase; best shapes found; machine-learned potential)

CC(=N)CCC(C)=S < CC(=N)C(C)C(C)=S < CC(=S)C/C=C(\C)N < CC(=N)[C@@H]1C[C@]1(C)S < C/C(N)=C1\CC1(C)S
0.00, 0.03 ± 0.02, 0.17 ± 0.02, 0.49 ± 0.02, 0.97 ± 0.02

C=C(C=S)CC(O)F < OC(F)CC1=CSC1 < O[C@@H](F)C[C@H]1C=[S+][CH-]1
0.00, 0.16 ± 0.02, 2.04 ± 0.02

CC(=O)C(N)CC(=O)O < NC(CC=O)CC(=O)O < N[C@H]1CC(=O)OC[C@H]1O < N[C@@H](CC(=O)O)[C@H]1CO1
0.00, 0.29 ± 0.03, 0.52 ± 0.03, 1.26 ± 0.03

CC(C)=CCC=O < C[C@@H]1C[C@H]1CC=O < C=C(C)[C@@H]1C[C@@H]1O
0.00, 0.37 ± 0.01, 0.81 ± 0.01